Calculated reactions (gas phase, electronic energies; relative to separate molecules; machine-learned potential, ±0.03 eV)

reactant: CC(C#N)CC([NH2:1])=[O:2]
product: CC(C#N)CC(=[NH:1])[OH:2]
bonds: broken N1-H3; formed O2-H3
barrier: 2.05 eV

reactant: CC(C#N)[CH2:1]C(N)=[O:2]
product: CC(C#N)/[CH:1]=C(\N)[OH:2]
bonds: broken C1-H3; formed O2-H3
barrier: 2.74 eV

reactant: N#C[CH:2]([CH3:1])[CH2:3]C(N)=[O:4]
product: N#C[CH:2]=[CH2:1].NC(=[CH2:3])[OH:4]
bonds: broken C1-H5, C2-C3; formed O4-H5
barrier: 3.03 eV

reactant: CC(CC(=O)[NH2:3])[C:1]#[N:2]
product: CC1CC(=O)[NH:3][C:1]1=[NH:2]
bonds: broken N3-H4; formed C1-N3, N2-H4
barrier: 3.39 eV

reactant: CC(CC([NH2:3])=[O:4])[C:1]#[N:2]
product: CC1CC(=[NH:3])[O:4][C:1]1=[NH:2]
bonds: broken N3-H5; formed C1-O4, N2-H5
barrier: 3.46 eV

reactant: CC(C#N)[CH2:1][C:2](=O)[NH2:3]
product: CC(C#N)[CH3:1].O=[C:2]=[NH:3]
bonds: broken C1-C2, N3-H4; formed C1-H4
barrier: 3.78 eV

* * *

reactant: OC/[N:1]=[CH:2]/C(O)(CCS)[OH:3]
product: OC[NH:1][C@H:2]1[C@@](O)(CCS)[O:3]1
bonds: broken O3-H4; formed N1-H4, C2-O3
barrier: 1.73 eV

reactant: OC/N=C/[C:1](CCS)([OH:2])[OH:3]
product: OC/N=C/[C:1](CCS)=[O:2].[OH2:3]
bonds: broken C1-O3, O2-H4; formed O3-H4
barrier: 1.96 eV

reactant: OC/N=[CH:1]/[C:2](O)(CCS)[OH:3]
product: OCN=[C:1]=[C:2](O)CCS.[OH2:3]
bonds: broken C1-H4, C2-O3; formed O3-H4
barrier: 3.14 eV

reactant: OC/[N:1]=[CH:2]/C(O)(O)CC[SH:3]
product: OC[N:1]1[CH2:2]C(O)(O)CC[S:3]1
bonds: broken S3-H4; formed N1-S3, C2-H4
barrier: 3.45 eV

reactant: OC(O)(/C=[N:3]/[CH2:2][OH:1])CCS
product: OC(O)(C=[NH:3])CCS.[O:1]=[CH2:2]
bonds: broken O1-H4, C2-N3; formed N3-H4
barrier: 3.70 eV

reactant: OC/N=C/[C:1](O)([OH:2])[CH2:3]CS
product: OC/N=C/[C:1](O)=[O:2].SC[CH3:3]
bonds: broken C1-C3, O2-H4; formed C3-H4
barrier: 3.71 eV

* * *

reactant: C1=C[C:2]2=[C:1]1NN2.NC(Cl)C[CH2:4][NH2:3]
product: C1=C[C@H:2]2NN[C@@H:1]12.NC(Cl)C[CH:4]=[NH:3]
bonds: broken N3-H5, C4-H6; formed C1-H6, C2-H5
barrier: 0.76 eV